Loss of nitrogen, calculated (gas phase, no zero-point energy; from a machine-learned potential, ±0.7 kcal/mol)

(barrier; kcal/mol)
- CC/C=C/C(O)N=N → CC/C=C/[CH-][OH2+].N#N: 37.8
- N=NC1=C=CCC=C1 → C1=C=CCCC=1.N#N: 34.8
- N=NC1=C=CCC=C1 → C1#CCCC=C1.N#N: 31.2
- CC/C=C/C(O)N=N → CCC/C=C\O.N#N: 19.0
- C[C@]1(OCN=N)C[C@H]1O → N#N.[CH2-][OH+][C@@]1(C)C[C@H]1O: 42.9
- C[C@]1(OCN=N)C[C@H]1O → CO[C@@]1(C)C[C@H]1O.N#N: 46.8